Calculated reaction path (gas phase, no zero-point energy; ±6 kJ/mol)

CBN1CCC1NC → C=CNC.C=NBC (retro-[2+2] cycloaddition)

Reactant (Å):
C 1.316 -0.663 -2.165
B 1.519 -0.773 -0.607
N 0.463 -0.629 0.278
C 0.355 -0.712 1.741
C -1.181 -0.609 1.620
C -0.995 -0.396 0.101
N -1.415 0.882 -0.405
C -0.728 2.037 0.155
H 1.804 -1.492 -2.679
H 0.271 -0.639 -2.480
H 1.795 0.246 -2.539
H 2.600 -0.977 -0.133
H 0.737 -1.643 2.154
H 0.826 0.128 2.252
H -1.706 -1.528 1.860
H -1.649 0.220 2.142
H -1.456 -1.158 -0.525
H -1.331 0.889 -1.411
H -1.071 2.931 -0.358
H -0.981 2.145 1.209
H 0.363 1.978 0.069

Transition state (Å), 295 kJ/mol above it:
C 1.628 -0.835 -1.721
B 2.077 -1.197 -0.236
N 1.329 -0.890 0.842
C 0.332 -0.363 1.665
C -1.135 -0.652 1.183
C -1.520 -0.277 -0.191
N -1.759 1.038 -0.564
C -0.951 2.114 -0.018
H 1.588 -1.744 -2.325
H 0.663 -0.338 -1.777
H 2.387 -0.190 -2.171
H 3.125 -1.755 -0.047
H 0.408 -0.844 2.647
H 0.480 0.707 1.820
H -1.298 -1.723 1.296
H -1.766 -0.143 1.923
H -1.866 -1.027 -0.882
H -1.927 1.138 -1.551
H -1.285 3.056 -0.448
H -1.093 2.175 1.059
H 0.117 1.991 -0.221

Product (Å), at 81 kJ/mol:
C 1.782 0.418 -2.215
B 2.507 -0.230 -0.974
N 1.815 -0.704 0.101
C 1.195 -1.137 1.094
C -2.203 -0.510 1.991
C -2.018 -0.736 0.682
N -1.639 0.194 -0.262
C -1.168 1.484 0.181
H 1.964 -0.188 -3.106
H 0.706 0.524 -2.093
H 2.198 1.404 -2.430
H 3.695 -0.344 -0.931
H 0.840 -2.166 1.137
H 0.969 -0.501 1.948
H -2.565 -1.306 2.620
H -2.035 0.456 2.441
H -2.205 -1.720 0.270
H -1.143 -0.191 -1.046
H -0.849 2.063 -0.682
H -1.980 2.021 0.672
H -0.333 1.408 0.886

Bond lengths, start to saddle to product (Å; atoms in order): N3-C6 1.49, 3.09, 3.88; C4-C5 1.54, 1.57, 3.57